Loss of hydrogen fluoride: 15 computed examples (gas phase, electronic energies; closed-shell steps only; from a machine-learned potential, ±0.6 kcal/mol)

barrier in kcal/mol
- C=C(C)[C@@](C)(O)C[C@H](C)F → C=C(C)C(C)(O)/C=C/C.F: 59.4
- CCC(N)(F)/N=N/S → CC/C(N)=N/N=S.F: 52.2
- BC[C@@H](CS)[C@@H](F)[C@@H](F)CC → BCC(CS)/C(F)=C/CC.F: 66.7
- CCC(O)(F)SCN → CCC(=O)SCN.F: 41.6
- CC(=S)C(=O)C(O)F → CC(=S)C(=O)C=O.F: 52.3
- CC[C@@](C)(F)[C@](N)(CCl)SN → C=C(CC)C(N)(CCl)SN.F: 55.5
- C=C=C(CC)CC(F)NC → C=C=C(CC)C/C=N\C.F: 40.1
- CC#CC(C)(F)/C=C/C → C=C(C#CC)/C=C/C.F: 55.6
- C=C(Br)CC(C)F → C=CCC(=C)Br.F: 62.4
- CN(CC(F)F)N=O → CN(/C=C/F)N=O.F: 73.8
- O[C@H]1[C@H](F)CN[C@@H]1F → F.OC1=CNCC1F: 45.7
- O=C=C1SCC1F → F.O=C=C1C=CS1: 58.2
- C=C1CNC(=S)C1(O)F → C=C1CNC(=S)C1=O.F: 45.2
- C=CCC=C=NC(=C)F → C#CN=C=CCC=C.F: 75.1
- C=C1C(=C=O)SC1(F)NC → C=C1C(=C=O)S/C1=N/C.F: 43.3